Calculated reaction path (gas phase, no zero-point energy; ±3 kJ/mol)

CCOC(=S)O/C(N)=C/C=O → CCOC(=S)OC(=N)/C=C\O ([1,5] hydrogen shift)

Start (Å)
C 1.472 0.800 -2.381
C 0.778 -0.528 -2.228
O -0.026 -0.442 -1.033
C -0.702 -1.513 -0.671
S -0.810 -2.942 -1.437
O -1.390 -1.285 0.471
C -1.033 -0.233 1.292
N -1.985 0.692 1.393
C 0.149 -0.230 1.969
C 0.455 0.840 2.870
O -0.286 1.796 3.111
H 2.092 0.780 -3.274
H 0.748 1.606 -2.479
H 2.108 1.005 -1.521
H 0.120 -0.757 -3.064
H 1.476 -1.355 -2.107
H -1.809 1.437 2.058
H -2.845 0.578 0.893
H 0.844 -1.039 1.822
H 1.429 0.777 3.374

Saddle point (Å), 27 kJ/mol above the start
C 1.461 0.783 -2.372
C 0.775 -0.550 -2.229
O -0.031 -0.472 -1.035
C -0.717 -1.542 -0.681
S -0.816 -2.971 -1.445
O -1.424 -1.300 0.446
C -1.071 -0.235 1.254
N -1.939 0.709 1.442
C 0.156 -0.228 1.939
C 0.379 0.834 2.800
O -0.463 1.782 2.992
H 2.080 0.773 -3.268
H 0.731 1.585 -2.464
H 2.096 0.984 -1.513
H 0.118 -0.779 -3.065
H 1.476 -1.375 -2.110
H -1.406 1.469 2.263
H -2.809 0.649 0.937
H 0.875 -1.018 1.808
H 1.310 0.887 3.360

Product (Å), +4 kJ/mol from the start
C 1.487 0.768 -2.304
C 0.807 -0.570 -2.188
O -0.032 -0.501 -1.017
C -0.722 -1.576 -0.679
S -0.772 -3.013 -1.439
O -1.463 -1.336 0.421
C -1.188 -0.206 1.199
N -2.084 0.681 1.366
C 0.086 -0.182 1.873
C 0.398 0.833 2.708
O -0.382 1.867 2.985
H 2.121 0.777 -3.189
H 0.752 1.565 -2.396
H 2.106 0.963 -1.431
H 0.174 -0.798 -3.043
H 1.508 -1.392 -2.056
H -1.222 1.737 2.481
H -2.920 0.490 0.824
H 0.786 -0.986 1.716
H 1.347 0.863 3.225

Bond lengths, start to saddle to product (Å; atoms in order): N8-H17 1.02, 1.24, 1.76; O11-H17 1.89, 1.23, 0.99